Computed reactions and their energies (gas phase, electronic energies; products apart; ±2 kJ/mol)

reactant: C/N=C/SN=C(C)C
product: C=C(C)N1SC1NC
reaction energy: 84 kJ/mol

reactant: C/N=C/SN=C(C)C
product: C=C(C)NS/C=N/C
reaction energy: 31 kJ/mol

reactant: [BH3-]N(C#[NH+])CC(C)C
product: BN(C=N)CC(C)C
reaction energy: -168 kJ/mol

reactant: [BH3-]N(C#[NH+])CC(C)C
product: C=C(C)C.[BH3-]N=C=[NH2+]
reaction energy: 64 kJ/mol

reactant: [BH3-]N(C#[NH+])CC(C)C
product: [BH3-][N+]1(C=N)CC1(C)C
reaction energy: 34 kJ/mol

reactant: [BH3-]N(C#[NH+])CC(C)C
product: BN1CC(C)CC1=N.[H][H]
reaction energy: -85 kJ/mol

reactant: [BH3-]N(C#[NH+])CC(C)C
product: BN=C=N.CC(C)C
reaction energy: -78 kJ/mol

reactant: [BH3-]N(C#[NH+])CC(C)C
product: [BH3-]N=C=[NH+]C(C)CC
reaction energy: -18 kJ/mol

reactant: [BH3-]N(C#[NH+])CC(C)C
product: [BH3-][N+]1(CC(C)C)C=N1
reaction energy: 197 kJ/mol

reactant: C=C(CC)/N=C(\F)C(C)C
product: CCC1=NC(F)(C(C)C)C1
reaction energy: 18 kJ/mol

reactant: C=C(CC)/N=C(\F)C(C)C
product: C=C.C=C=NC(F)C(C)C
reaction energy: 170 kJ/mol

reactant: C=C(CC)/N=C(\F)C(C)C
product: CC(C)[C@@H](F)/N=C1/C[C@H]1C
reaction energy: 103 kJ/mol

reactant: C=C(CC)/N=C(\F)C(C)C
product: C=C1CCC(F)(C(C)C)N1
reaction energy: -62 kJ/mol